Loss of ethylene, calculated barrier and reaction energy (gas phase, electronic energies; products apart; closed-shell steps only)

barrier, reaction energy in kJ/mol
CC/N=C(/O)C(C)C → C=C.CC(C)C(=N)O: 321 ± 2, +81 ± 2
C=CCCF → C=C.C=CF: 365 ± 8, +108 ± 1
C=CCN → C=C.C=N: 329 ± 8, +97 ± 1
CCC(C)=O → C=C.C[C]O: 368 ± 1, +350 ± 1